Computed reactions and their energies (gas phase, no zero-point energy; products apart; from a machine-learned potential)

Start: C=C(CS)N(N)Br

| product | reaction energy (kJ/mol) | kind |
|---|---|---|
| Br.C=C(CS)N=N | -11 ± 2 | loss of hydrogen bromide |
| CC1(N(N)Br)CS1 | -16 ± 2 |  |

---

Start: C=NC(=S)/N=C\O

| product | reaction energy (kJ/mol) | kind |
|---|---|---|
| C=N/C(S)=N/C=O | 12 ± 2 | [1,5] hydrogen shift |
| C=[NH+]C(=S)/N=C\[O-] | 43 ± 2 | [1,5] hydrogen shift |

---

Start: CC1=C2NCN2CC1

| product | reaction energy (kJ/mol) | kind |
|---|---|---|
| C=[NH+]C1=C(C)CC[N-]1 | 61 ± 9 | ring opening |
| CC1=C2[N-]C[NH+]2CC1 | 133 ± 2 | hydrogen shift |

---

Start: C[C@](O)(Cl)[C@@H]1C[C@H]1N

| product | reaction energy (kJ/mol) | kind |
|---|---|---|
| CC(=O)[C@@H]1C[C@H]1N.Cl | 24 ± 2 | loss of hydrogen chloride |
| C[C@](O)(Cl)[C-]1C[C@H]1[NH3+] | 277 ± 2 | [1,3] hydrogen shift |
| C=C(Cl)[C@@H]1C[C@H]1N.O | 79 ± 2 | loss of water |
| C/C(Cl)=C1/CC1N.O | 119 ± 2 | loss of water |
| C[C@]1(Cl)C[C@@H](N)[C@@H]1O | -7 ± 2 |  |